Isomers, calculated energies in kcal/mol (gas phase, electronic energies; best shapes found; machine-learned potential)

isomer,energy
C=C/C(=C/S)N=C,0.0
C=N/C(C=S)=C/C,0.4 ± 0.5
C=N/C=C/CC=S,2.9 ± 0.5
C1=C2NCSC2C1,3.3 ± 0.5
C=N[C@@]12CC[C@@H]1S2,5.2 ± 0.5
C=NC1=CCC1S,7.8 ± 0.5
CN=C=CCC=S,9.4 ± 0.5
S[C@@H]1C[C@@H]2CN=C21,36.4 ± 0.5

isomer,energy
C/C(F)=N/C(O)C(=O)C=O,0.0
C/C(F)=N\C(O)C(=O)C=O,1.9 ± 0.7
CC(N)(F)OC(=C=O)C=O,4.7 ± 0.7
C[C@@]1(F)N[C@@H](O)C(=C=O)O1,6.8 ± 0.7
C=C(F)NC(O)C(=O)C=O,11.3 ± 0.7
CC(F)(NC=O)OC#CO,37.1 ± 0.7

isomer,energy
C=C1OCP/C1=C/ONC,0.0
C=C1OCPC1[C]ONC,44.8 ± 0.7
C=C(C#CONC)OCP,50.6 ± 0.7

isomer,energy
OC1CCCO1,0.0
OC[C@@H]1C[C@@H]1O,24.8 ± 0.2
O[C]CCCO,59.5 ± 0.2

isomer,energy
O=C(CCl)OB1CO1,0.0
O=C1OB(CO)C1Cl,13.1 ± 0.6
O=C(O)C(Cl)B1CO1,18.6 ± 0.6
O=C(Cl)C1OB1CO,30.0 ± 0.6

isomer,energy
N=C=CC(=N)/N=C\Cl,0.0
N=C=CC(=N)/N=C/Cl,0.7 ± 0.6
N#CC1C(=N)N1CCl,13.1 ± 0.6
N#C/C=[N+](\[C-]=N)CCl,41.6 ± 2.1